Computed reactions, easiest found (gas phase, electronic energies; relative to separate molecules; closed-shell steps only)

{"reactant": "C/C=C1/C(C)C1(C)C", "reactions_kj_mol": [{"product": "C=CC(CC)=C(C)C", "reaction_energy": -67, "barrier": 304, "error": 1}]}

{"reactant": "F/C=C1\\OC1F.PNCC=S", "reactions_kj_mol": [{"product": "O=C1[C@@H](F)S[C@@H](CNP)[C@H]1F", "reaction_energy": -300, "barrier": 101, "error": 3}, {"product": "OC(F)/C(=C/F)N(P)CC=S", "reaction_energy": -196, "barrier": 152, "error": 3}]}

{"reactant": "C=C=C=NC#CN=C", "reactions_kj_mol": [{"product": "C=NC1=[C-][N+]#CC1=C", "reaction_energy": 91, "barrier": 240, "error": 9, "type": "ring closure (ring of 5)"}, {"product": "C=C=C1CN=C=C=N1", "reaction_energy": 123, "barrier": 246, "error": 9, "type": "ring closure (ring of 6)"}, {"product": "C=NC1=C=NC#CC1", "reaction_energy": 196, "barrier": 254, "error": 2, "type": "ring closure (ring of 6)"}]}